Isomers by computed energy, kJ/mol (gas phase, no zero-point energy; best shapes found; ±2 kJ/mol)

| isomer | energy |
|---|---|
| C=C1CCCC1C=N | 0 |
| CCCC1=CC(=N)C1 | 69 |
| C=C(C=C=N)CCC | 74 |
| C=C(CCC)C1C=N1 | 161 |